Lowest calculated barriers found (electronic energies, gas phase; products apart; machine-learned potential, ±0.02 eV)

From CO/C(=N/S)OC=O

| product | reaction energy (eV) | barrier (eV) | kind |
|---|---|---|---|
| COC1=NSC(O)O1 | -0.25 | 1.62 |  |
| COC=O.O=C=NS | -0.03 | 3.18 |  |